Calculated reactions, lowest barriers found (electronic energies, gas phase; products apart; closed-shell steps only)

Reactant: CCC1=C(C)C(F)CS1
Product: CCC1(F)SCC=C1C
Barrier: 204 ± 3 kJ/mol
Reaction energy: -5 ± 3 kJ/mol

Reactant: CCC1=C(C)C(F)CS1
Product: CCC(=S)/C(C)=C\CF
Barrier: 252 ± 3 kJ/mol
Reaction energy: +89 ± 3 kJ/mol

Reactant: CCC1=C(C)C(F)CS1
Product: CCC1=C(C)[C-](F)C[SH+]1
Barrier: 284 ± 3 kJ/mol
Reaction energy: +265 ± 3 kJ/mol

Reactant: CCC1=C(C)C(F)CS1
Product: CCC(=S)[C@]1(C)C[C@@H]1F
Barrier: 317 ± 9 kJ/mol
Reaction energy: +125 ± 3 kJ/mol

Reactant: CCC1=C(C)C(F)CS1
Product: CCC(=S)/C(C)=C(\C)F
Barrier: 328 ± 3 kJ/mol
Reaction energy: +64 ± 3 kJ/mol

Reactant: CCC1=C(C)C(F)CS1
Product: C=C(F)C(C)C(=S)CC
Barrier: 351 ± 3 kJ/mol
Reaction energy: +83 ± 3 kJ/mol

Reactant: COSC(=O)C(N)C=S
Product: C=O.NC(C=S)C(O)=S
Barrier: 240 ± 3 kJ/mol
Reaction energy: +22 ± 3 kJ/mol

Reactant: COSC(=O)C(N)C=S
Product: COS/C(O)=C(\N)C=S
Barrier: 247 ± 3 kJ/mol
Reaction energy: -9 ± 3 kJ/mol

Reactant: COSC(=O)C(N)C=S
Product: COS[C@]1(O)N[C@@H]1C=S
Barrier: 269 ± 3 kJ/mol
Reaction energy: +103 ± 3 kJ/mol

Reactant: COSC(=O)C(N)C=S
Product: COS.O=C1NC1C=S
Barrier: 313 ± 3 kJ/mol
Reaction energy: +184 ± 3 kJ/mol